Computed activation energies (gas phase, no zero-point energy; closed-shell steps only; from a machine-learned potential)

{
  "reactant": "NCN(CO)CCl",
  "reactions_kcal_mol": [
    {
      "product": "C=NC[NH3+].C=O.[Cl-]",
      "barrier": 33.5,
      "error": 0.5
    },
    {
      "product": "C=O.NCNCCl",
      "barrier": 46.7,
      "error": 0.5,
      "type": "loss of formaldehyde"
    },
    {
      "product": "C=NCO.NCCl",
      "barrier": 50.2,
      "error": 0.5
    },
    {
      "product": "C=N.OCNCCl",
      "barrier": 67.3,
      "error": 0.5
    },
    {
      "product": "NCN(C=O)CCl.[H][H]",
      "barrier": 83.7,
      "error": 0.5,
      "type": "loss of hydrogen"
    }
  ]
}

{
  "reactant": "NC1(O)C=C(Cl)OC1",
  "reactions_kcal_mol": [
    {
      "product": "N.O=C1C=C(Cl)OC1",
      "barrier": 40.2,
      "error": 0.6,
      "type": "loss of ammonia"
    },
    {
      "product": "N=C1C=C(Cl)OC1.O",
      "barrier": 46.5,
      "error": 0.6,
      "type": "loss of water"
    },
    {
      "product": "NC/C(O)=C\\C(=O)Cl",
      "barrier": 47.1,
      "error": 0.6
    },
    {
      "product": "N/C(=C/C(=O)Cl)CO",
      "barrier": 57.9,
      "error": 0.6
    },
    {
      "product": "N[C@@]12CO[C@]1(Cl)[C@@H]2O",
      "barrier": 63.9,
      "error": 0.6
    },
    {
      "product": "CO/C(Cl)=C\\C(N)=O",
      "barrier": 64.2,
      "error": 0.6
    }
  ]
}

{
  "reactant": "C/C(=C/C(C)O)CF",
  "reactions_kcal_mol": [
    {
      "product": "C/C=C/C(C)=C/F.O",
      "barrier": 63.5,
      "error": 0.6,
      "type": "loss of water"
    },
    {
      "product": "C=C(C)/C=C(/C)O.F",
      "barrier": 65.1,
      "error": 0.6,
      "type": "loss of hydrogen fluoride"
    },
    {
      "product": "C=C(C)/C=C(\\C)O.F",
      "barrier": 66.4,
      "error": 0.6,
      "type": "loss of hydrogen fluoride"
    },
    {
      "product": "C=C/C=C(/C)CF.O",
      "barrier": 68.5,
      "error": 0.6,
      "type": "loss of water"
    },
    {
      "product": "C[C@@H](CF)[C@H]1O[C@@H]1C",
      "barrier": 72.6,
      "error": 0.6
    },
    {
      "product": "CC=C=C(C)CF.O",
      "barrier": 75.8,
      "error": 0.6,
      "type": "loss of water"
    }
  ]
}

{
  "reactant": "CCCC(=O)/C(=C\\PF)CC",
  "reactions_kcal_mol": [
    {
      "product": "CCC/C(O)=C(/C=P/F)CC",
      "barrier": 27.9,
      "error": 0.8,
      "type": "[1,5] hydrogen shift"
    },
    {
      "product": "CCCC1=C(CC)CP(F)O1",
      "barrier": 29.4,
      "error": 0.8
    }
  ]
}

{
  "reactant": "C=C(C=O)/C=C(\\C)O",
  "reactions_kcal_mol": [
    {
      "product": "C=C(O)/C=C(\\C)C=O",
      "barrier": 38.1,
      "error": 0.3,
      "type": "[1,5] hydrogen shift"
    },
    {
      "product": "CC(=O)/C=C(/C)C=O",
      "barrier": 78.0,
      "error": 0.4,
      "type": "[1,5] hydrogen shift"
    },
    {
      "product": "O=CC1=CC(O)CC1",
      "barrier": 78.7,
      "error": 2.0
    },
    {
      "product": "C.C=C(C=O)C=C=O",
      "barrier": 92.3,
      "error": 0.3,
      "type": "loss of methane"
    }
  ]
}

{
  "reactant": "C[C@@]1(Cl)[C@H](N)O[C@H]1N=O",
  "reactions_kcal_mol": [
    {
      "product": "C/C(Cl)=C/N.O=CN=O",
      "barrier": 32.8,
      "error": 0.6,
      "type": "retro-[2+2] cycloaddition"
    },
    {
      "product": "C=C(Cl)C(N)O/C=N/O",
      "barrier": 44.0,
      "error": 0.6
    },
    {
      "product": "C=C(Cl)C(N)O/C=N\\O",
      "barrier": 44.3,
      "error": 0.6
    },
    {
      "product": "C/C(Cl)=C\\N=O.NC=O",
      "barrier": 50.9,
      "error": 0.6,
      "type": "retro-[2+2] cycloaddition"
    },
    {
      "product": "C[C@](Cl)(C=[N+]=O)[C@H](N)[O-]",
      "barrier": 51.3,
      "error": 2.1,
      "type": "ring opening"
    },
    {
      "product": "C[C@]1(Cl)/C(=N\\O)O[C@H]1N",
      "barrier": 59.9,
      "error": 0.6,
      "type": "[1,3] hydrogen shift"
    }
  ]
}